Lowest calculated barriers found (gas phase, electronic energies; reactants and products apart)

reactant: N#C[C@](O)(C[C@@H]1CO1)Oc1ccccc1
product: N#CC(=O)CC1CO1.O=C1C=CC=CC1
barrier: 45.4 ± 1.1 kcal/mol
reaction energy: +30.5 ± 1.1 kcal/mol

reactant: N#C[C@](O)(C[C@@H]1CO1)Oc1ccccc1
product: N#CC(=O)CC1CO1.Oc1ccccc1
barrier: 47.3 ± 1.1 kcal/mol
reaction energy: +11.7 ± 1.1 kcal/mol

reactant: N#C[C@](O)(C[C@@H]1CO1)Oc1ccccc1
product: CC(=O)CC(O)(C#N)Oc1ccccc1
barrier: 60.5 ± 2.3 kcal/mol
reaction energy: -29.2 ± 1.1 kcal/mol

reactant: CC(O)(C#N)CN
product: C#N.CC(=O)CN
barrier: 53.0 ± 0.5 kcal/mol
reaction energy: +17.1 ± 0.5 kcal/mol

reactant: CC(O)(C#N)CN
product: CC(=O)CN.[C-]#[NH+]
barrier: 59.6 ± 0.5 kcal/mol
reaction energy: +32.4 ± 0.5 kcal/mol

reactant: CC(O)(C#N)CN
product: C=C(C#N)CN.O
barrier: 76.3 ± 0.5 kcal/mol
reaction energy: +16.4 ± 0.5 kcal/mol

reactant: CC(O)(C#N)CN
product: C/C(C#N)=C\N.O
barrier: 77.0 ± 0.5 kcal/mol
reaction energy: +7.1 ± 0.5 kcal/mol

reactant: CC(O)(C#N)CN
product: C/C(C#N)=C/N.O
barrier: 77.2 ± 0.5 kcal/mol
reaction energy: +5.5 ± 0.5 kcal/mol

reactant: CC(O)(C#N)CN
product: CC1(O)CNC1=N
barrier: 92.8 ± 0.5 kcal/mol
reaction energy: +15.4 ± 0.5 kcal/mol

reactant: C=CC(=O)Cc1ccco1.CNC
product: C=CC(O)(Cc1ccco1)N(C)C
barrier: 31.1 ± 0.9 kcal/mol
reaction energy: -10.3 ± 0.9 kcal/mol

reactant: C=CC(=O)Cc1ccco1.CNC
product: CN(C)CCC(=O)Cc1ccco1
barrier: 32.3 ± 0.9 kcal/mol
reaction energy: -19.8 ± 0.9 kcal/mol

reactant: C=CC(=O)Cc1ccco1.CNC
product: CNCC/C=C(\O)Cc1ccco1
barrier: 51.9 ± 0.9 kcal/mol
reaction energy: -15.2 ± 0.9 kcal/mol

reactant: C=CC(=O)Cc1ccco1.CNC
product: C=CN(C)C.O=CCc1ccco1
barrier: 73.0 ± 0.9 kcal/mol
reaction energy: +4.6 ± 0.9 kcal/mol